Isomers by computed energy, kJ/mol (gas phase, no zero-point energy; best shapes found; ±1.8 kJ/mol)

isomer,energy
C[C@H]1SC[C@H]1Cl,0
C[C@H](Cl)[C@@H]1CS1,1
CCC(Cl)C=S,15